Calculated start, saddle point and product (electronic energies, gas phase; ±0.6 kcal/mol)

C/C(O)=C1/CCC1Br → Br.C=C(O)C1=CCC1 (loss of hydrogen bromide)

Reactant (Å):
C -2.200 0.485 0.794
C -1.069 -0.466 0.638
O -1.314 -1.662 1.249
C 0.062 -0.217 -0.020
C 1.339 -1.000 -0.263
C 1.974 0.330 -0.760
C 0.586 1.006 -0.701
Br -0.186 1.313 -2.488
H -1.988 1.425 0.291
H -2.386 0.672 1.852
H -3.106 0.054 0.368
H -0.572 -2.251 1.087
H 1.254 -1.754 -1.046
H 1.815 -1.444 0.611
H 2.448 0.312 -1.736
H 2.652 0.767 -0.029
H 0.504 1.968 -0.209

Transition state (Å), 32.8 kcal/mol above it:
C -2.132 0.496 0.453
C -1.147 -0.503 0.557
O -1.532 -1.768 0.577
C 0.228 -0.202 0.371
C 1.462 -1.044 0.095
C 2.124 0.310 -0.328
C 0.810 0.967 0.003
Br -1.335 1.511 -2.385
H -1.958 0.819 -0.726
H -1.878 1.436 0.928
H -3.153 0.168 0.600
H -0.769 -2.345 0.443
H 1.366 -1.760 -0.723
H 1.917 -1.525 0.958
H 2.381 0.368 -1.383
H 2.975 0.624 0.273
H 0.455 1.982 -0.074

Product (Å), at +21.6 kcal/mol:
C -2.123 0.441 0.805
C -1.169 -0.457 0.519
O -1.494 -1.777 0.434
C 0.227 -0.125 0.263
C 1.448 -1.020 0.123
C 2.236 0.304 -0.134
C 0.911 1.010 0.032
Br -1.941 1.300 -2.774
H -2.034 0.826 -1.428
H -1.860 1.481 0.922
H -3.142 0.130 0.969
H -0.720 -2.272 0.156
H 1.439 -1.702 -0.728
H 1.742 -1.561 1.022
H 2.684 0.377 -1.124
H 2.989 0.532 0.619
H 0.622 2.049 -0.037

Bond lengths, start to saddle to product (Å; atoms in order): C1–H9 1.09, 1.24, 2.27; C7–Br8 1.97, 3.26, 4.01; Br8–H9 3.31, 1.90, 1.43